Calculated reactions, lowest barriers found (gas phase, electronic energies; products in contact; machine-learned potential, ±3 kJ/mol)

Reactions of O=C([O-])C(CO)c1ccc(Cl)cc1

| product | reaction energy (kJ/mol) | barrier (kJ/mol) | kind |
|---|---|---|---|
| [O-]/C(O)=C(/CO)c1ccc(Cl)cc1 | 62 | 221 | [1,3] hydrogen shift |
| [O-]/C(=C\CO)Oc1ccc(Cl)cc1 | 145 | 288 | [1,3] shift of a group |
| C#C/C=C\C1=COC(=O)C1CO.[Cl-] | 212 | 426 | loss of chloride |

Reactions of CC(B(O)O)C(=O)[O-]

| product | reaction energy (kJ/mol) | barrier (kJ/mol) | kind |
|---|---|---|---|
| CC1C(=O)O[B-]1(O)O | 29 | 49 | ring closure (ring of 4) |
| CC(=[B-](O)O)C(=O)O | 55 | 213 | [1,3] hydrogen shift |
| C=C[B-](O)(O)C(=O)O | 158 | 305 |  |
| C=CB(O)O.O=C[O-] | 87 | 306 |  |

Reactions of CC(C)C(CBr)C(=O)[O-]

| product | reaction energy (kJ/mol) | barrier (kJ/mol) | kind |
|---|---|---|---|
| CC(C)C1COC1=O.[Br-] | -20 | 54 | loss of bromide |
| C=CC(C)C.O=C=O.[Br-] | -41 | 55 |  |
| C=C(C(=O)O)C(C)C.[Br-] | -72 | 187 | loss of bromide |
| C=CC.C=CC(=O)O.[Br-] | 48 | 254 |  |